Calculated reaction energies (gas phase, electronic energies; relative to separate molecules; ±0.02 eV)

reactant: CO/[CH:4]=C/C=[CH2:3].O=C(CO)[CH:2]=[CH2:1]
product: CO[C@@H:4]1C=C[CH2:3][CH2:1][C@H:2]1C(=O)CO
bonds: formed C1–C3, C2–C4
reaction energy: -1.74 eV

reactant: CO/C=C/[CH:4]=[CH2:3].OCC(C=[CH2:1])=[O:2]
product: CO/C=C/[CH:4]1[O:2]C(CO)=C[CH2:1][CH2:3]1
bonds: formed C1–C3, O2–C4
reaction energy: -0.95 eV

reactant: CO/C=C/[CH:4]=[CH2:3].OCC(C=[CH2:1])=[O:2]
product: CO/C=C/[CH:4]1[CH2:1]C=C(CO)[O:2][CH2:3]1
bonds: formed C1–C4, O2–C3
reaction energy: -0.90 eV

reactant: C=C/[CH:2]=[CH:3]/OC.C=CC(=O)C[OH:1]
product: C=CC(=O)C[O:1][CH:3](OC)[CH2:2]C=C
bonds: broken O1–H4; formed O1–C3, H4–C2
reaction energy: -0.47 eV

---

reactant: CO/[CH:4]=C/C=[CH2:3].COC/C=C/[C:1](C)=[O:2]
product: COC/C=C/[C@:1]1(C)[O:2][C@@H:4](OC)C=C[CH2:3]1
bonds: formed C1–C3, O2–C4
reaction energy: -0.91 eV